Calculated relative energies of isomers, eV (electronic energies, gas phase; best shapes found; machine-learned potential, ±0.03 eV)

isomer,energy
CSC1=C(C)[B-]23C[N+]12C3,0.00
C=C=C(SC)[N+]12C[BH-]1C2,0.79
C=C=C(SC)N1CBC1,0.91

isomer,energy
C#C/N=C/CO[SiH](F)F,0.00
C#CN1[C@H](F)CO[Si@@H]1F,0.77
C=C=N[SiH](F)O/C=C\F,0.83
C=C=N[SiH](F)O/C=C/F,0.91
F[C@@H]1CO[Si@H](F)C=C=N1,1.00
F/C=[C-]\[N+]1=CCO[SiH]1F,2.32